Addition, calculated (gas phase, electronic energies; relative to separate molecules; closed-shell steps only; ±0.8 kcal/mol)

(barrier, reaction energy; kcal/mol)
Cc1nc(F)c(O)o1.ON1CC=C1Cl → CC1=N[C@@](F)([C@@H]2CN(O)[C@H]2Cl)C(=O)O1: 21.0, -51.7
CSSC(C)=S.OC1CS[SiH2]1 → CSS[C@@](C)(S)O[C@@H]1CS[SiH2]1: 30.3, -11.4
C=C(C)OBC.C=NC(S)CS → C=N[C@@H](S)CSC[C@H](C)OBC: 67.0, -18.6
C/C(N)=C(\F)Br.NC1=CC(F)N1 → C[C@@](N)([C@H](F)Br)[C@@H]1C(=N)N[C@H]1F: 32.9, -44.7
BrC1CN=CS1.CC1=NC1C=N → CC1=N[C@@H]1CN[C@@H]1N=C[C@@H](Br)S1: 40.9, -12.9
C1SC2=C1NN2.C=C1CC=C1O → C=C1C[C@@H]([C@]23NN[C@H]2CS3)C1=O: 6.6, -79.0